Calculated reaction energies (electronic energies, gas phase; from a machine-learned potential, ±2 kJ/mol)

C/C(C=[NH:1])=C(\F)[NH2:2]>>C/C(=C/[NH2:1])C(F)=[NH:2]
broken N2-H3; formed N1-H3
energy change -31 kJ/mol

C/[C:1](C=N)=C(\F)[NH2:2]>>C[CH:1](C=N)C(F)=[NH:2]
broken N2-H3; formed C1-H3
energy change 11 kJ/mol